[1,5] hydrogen shift: 6 computed examples (gas phase, no zero-point energy; closed-shell steps only)

(barrier, reaction energy; kcal/mol)
ClCc1ccc[nH]1 | ClCC1=NCC=C1 | 48.6 ± 0.5 | 13.7 ± 0.5
CC(=O)C(Cl)C[S-] | C=C([O-])C(Cl)CS | 23.9 ± 0.5 | 18.7 ± 0.5
C/C=C(Cl)/C(C)=C/O | CC/C(Cl)=C(/C)C=O | 77.5 ± 2.1 | -7.0 ± 0.6
CN(C)c1ccc[nH]1 | CN(C)C1C=CC=N1 | 50.0 ± 0.6 | 15.9 ± 0.6
C/C=C1/C[SiH2]C(Br)N=C1C | C=CC1=C(C)NC(Br)[SiH2]C1 | 83.1 ± 2.1 | 0.5 ± 0.7
CS(=O)c1ccc[nH]1 | CS(=O)C1=NCC=C1 | 51.5 ± 0.6 | 16.0 ± 0.6